Loss of water: 5 computed examples (electronic energies, gas phase; products apart; closed-shell steps only; from a machine-learned potential, ±0.7 kcal/mol)

reaction energy, barrier in kcal/mol
- O=C(O)C(CCO)C(F)(F)F → O.O=C=C(CCO)C(F)(F)F: +37.7, 82.3
- O=C(O)C(CB(O)O)OC(F)(F)F → O.O=C1OB(O)CC1OC(F)(F)F: +13.5, 56.7
- O=C(O)C(CF)CCO → C=CC(CF)C(=O)O.O: +13.3, 74.7
- CC(C)C(C)(O)Cl → C=C(Cl)C(C)C.O: +18.5, 74.4
- C/C(=C(\F)CO)C(C)(C)C → C=C(F)C(=C)C(C)(C)C.O: +7.8, 79.9